Lowest calculated barriers found (gas phase, no zero-point energy; products apart; ±1.4 kJ/mol)

O=C1OC(O)OC1=O
  O=C=O.O=CO.[C-]#[O+]   Ea = 134 kJ/mol; ΔE = -56 kJ/mol
  O=COC(=O)C(=O)O   Ea = 242 kJ/mol; ΔE = 15 kJ/mol